Isomers, calculated energies in eV (gas phase, no zero-point energy; best shapes found; machine-learned potential, ±0.03 eV)

N=C1C=C(OCF)OCOC1  0.00
NC(=C=C=O)COCOCF  0.40
NC(C#COCF)COC=O  0.93
NC1=C=C(OCF)OCOC1  1.20
N/C(C#COCF)=C/OCO  1.85